Calculated reactions, lowest barriers found (gas phase, no zero-point energy; products apart; closed-shell steps only)

Reactions of CS(=O)(=O)C/[O+]=C\c1ccc(Cl)cc1
  CS1(=O)=[O+]C(c2ccc(Cl)cc2)OC1   activation energy 34 ± 4 kJ/mol   reaction energy 7 ± 4 kJ/mol
Reactions of CCSc1ccc(Cl)o1
  C=C.S=C1CC=C(Cl)O1   activation energy 215 ± 3 kJ/mol   reaction energy 128 ± 3 kJ/mol
  CCSC=C=CC(=O)Cl   activation energy 281 ± 3 kJ/mol   reaction energy 73 ± 3 kJ/mol
  Cl[C@@H]1C=C[C@@]2(CCS2)O1   activation energy 317 ± 3 kJ/mol   reaction energy 33 ± 3 kJ/mol
  C[C@@H]1S[C@]12C=C[C@@H](Cl)O2   activation energy 319 ± 3 kJ/mol   reaction energy 31 ± 3 kJ/mol
  CCO/C(Cl)=C\C=C=S   activation energy 329 ± 9 kJ/mol   reaction energy 122 ± 3 kJ/mol
Reactions of N#C[C@@]1(Br)CC=CC[C@@H]1Br
  Br.N#CC1=CC=CCC1Br   activation energy 232 ± 3 kJ/mol   reaction energy 43 ± 3 kJ/mol
  Br.N#CC1(Br)C=CC=CC1   activation energy 246 ± 3 kJ/mol   reaction energy 70 ± 3 kJ/mol
  C=C[C@@H]1C[C@H](Br)C(Br)=C=N1   activation energy 326 ± 3 kJ/mol   reaction energy 257 ± 3 kJ/mol
  BrC1=CC=CCC1Br.C#N   activation energy 340 ± 9 kJ/mol   reaction energy 90 ± 3 kJ/mol
  N=C=C(Br)C/C=C\C=C/Br   activation energy 352 ± 3 kJ/mol   reaction energy 190 ± 3 kJ/mol
Reactions of C/C=C/C(C)CCNC
  C/C=C/CC.C=CNC   activation energy 234 ± 3 kJ/mol   reaction energy 75 ± 3 kJ/mol
  CC[C@@H]1[C@H](C)CCN1C   activation energy 241 ± 3 kJ/mol   reaction energy -58 ± 3 kJ/mol
  C/C=C/C(C)C.C=NC   activation energy 358 ± 9 kJ/mol   reaction energy 74 ± 3 kJ/mol
  CC[C@@H]1[C@@H](C)C[C@H]1NC   activation energy 399 ± 3 kJ/mol   reaction energy 0 ± 3 kJ/mol
Reactions of CNC(F)(C(C)=N)C([SiH3])=S
  CC#N.CN/C(F)=C(/[SiH3])S   activation energy 106 ± 3 kJ/mol   reaction energy -3 ± 3 kJ/mol
  C/N=C(/C(C)=N)C([SiH3])=S.F   activation energy 171 ± 3 kJ/mol   reaction energy 36 ± 3 kJ/mol
  C=C1NS[C@@H]([SiH3])[C@@]1(F)NC   activation energy 239 ± 9 kJ/mol   reaction energy 8 ± 3 kJ/mol
  CN[C@@]1(F)C(=S)[SiH2]N[C@H]1C   activation energy 251 ± 3 kJ/mol   reaction energy -112 ± 3 kJ/mol
Reactions of OCC12[CH-][S+]1O2
  O=C(C=S)CO   activation energy 99 ± 9 kJ/mol   reaction energy -118 ± 2 kJ/mol
  C1OC12CSO2   activation energy 277 ± 2 kJ/mol   reaction energy 39 ± 2 kJ/mol